Calculated relative energies of isomers, kcal/mol (electronic energies, gas phase; best shapes found; from a machine-learned potential)

CC(=O)C(C)N1CC1 < C=C(O)C(C)N1CC1 < C/C(O)=C(/C)N1CC1
0.0, 9.1 ± 0.6, 12.5 ± 0.6

C=C(C)OCC(C)=O < C=C(C)OC(C)C=O < C=C(C)OC(=C)CO < C=C(C)OC1(C)CO1
0.0, 3.6 ± 0.3, 15.6 ± 0.3, 20.6 ± 0.3

C[C@@H]1CO[C@]1(C)F < C/C(F)=C(\C)CO < C[C@H]1OC[C@@]1(C)F
0.0, 1.8 ± 0.5, 8.1 ± 0.5

C[C@@H]1SCN=C[C@H]1C=O < O/C=C/C1CC=NCS1 < O=C[C@H]1[C@@H]2C[C@H]1NCS2 < C=CNCS/C=C\C=O < C=N[C@@H]1C[C@H](S)[C@@H]1C=O < O=C[C@H]1C=C[C@H]1NCS < [O-]/C=C/C1CC=[NH+]CS1 < [O-]/C=C/C1CC=[S+]CN1
0.0, 8.5 ± 0.7, 12.5 ± 0.6, 19.2 ± 0.7, 24.0 ± 0.6, 31.9 ± 0.7, 57.8 ± 2.1, 58.4 ± 2.1

CO[C@@H]1C(O)=C(O)S[C@@H]1C < CO[C@@H]1[C@H](C)[C@]1(O)C(=O)S < CO[C@@H]1C(=O)[C@@](O)(S)[C@@H]1C < CO[C@@H]1[C@H](C)[C@]1(O)C(O)=S < C=CC(OC)/C(O)=C(/O)S
0.0, 10.1 ± 0.7, 10.2 ± 0.7, 11.3 ± 0.7, 17.2 ± 0.7

NN1CCC=C1C#[N+][O-] < N=NCCCC#CN=O < NN1CCC=C=C1N=O < NN1CCC#C/C1=N/O
0.0, 40.8 ± 2.1, 41.9 ± 2.1, 43.5 ± 2.1

CC(C(=O)[O-])c1ccccc1 < C/C=C(\[O-])Oc1ccccc1 < CC(C(=O)O)c1c[c-]ccc1
0.0, 32.5 ± 0.5, 50.1 ± 0.5

C/C=N\C(=O)/C(C)=C/Br < C/C=N\C1=C(C)C(Br)O1 < CC1=CO/C1=N\C(C)Br < C/C=N\[C]C(C)(Br)C=O
0.0, 29.0 ± 0.6, 29.8 ± 0.6, 37.9 ± 0.6

C[C@H]1C=N[C@@]2(CBr)CC[C@@H]1O2 < CCC1OC(CBr)=NC=C1C < CC[C@@H]1O[C@]2(CBr)C[C@H]1C=N2 < C/C=C/C(C)/C=N\C(=O)CBr < CC[C@@H]1O/C(=C\Br)N=C[C@@H]1C < CCC(=O)C(C)/C=N\C=C\Br < CCC(O)/C(C)=C\N=C=CBr
0.0, 4.6 ± 0.8, 9.6 ± 0.8, 14.8 ± 0.8, 15.3 ± 0.8, 21.4 ± 0.8, 41.6 ± 0.8

CSC(=O)C(C)(N)N < COC(=S)C(C)(N)N < CO[C@@]1(S)N[C@]1(C)N
0.0, 14.4 ± 0.6, 40.2 ± 0.6